Lowest calculated barriers found (gas phase, electronic energies; relative to separate molecules; products apart, ions in contact; closed-shell steps only)

# C=C1NC1O.CC1=CC1SN
- C[C@@]1(CC2=N[C@H]2O)C[C@@H]1SN: barrier 16.7 ± 0.8 kcal/mol, ΔE -54.4 ± 0.8 kcal/mol  (addition)

# C=C1CON1C.NC1=NCC1=O
- CN1OC[C@@]1(C)[C@@]1(N)N=CC1=O: barrier 43.8 ± 0.9 kcal/mol, ΔE -16.2 ± 0.8 kcal/mol  (addition)
- C=C1CON1C.NC1=NC=C1O: barrier 62.3 ± 0.9 kcal/mol, ΔE 43.8 ± 0.8 kcal/mol  (hydrogen shift, carried by another molecule)

# OC/N=N/CBr
- C=NN(Br)CO: barrier 45.5 ± 0.4 kcal/mol, ΔE 15.1 ± 0.4 kcal/mol  ([1,3] shift of a group)
- C=O.N=NCBr: barrier 52.0 ± 0.4 kcal/mol, ΔE 22.4 ± 0.4 kcal/mol  (loss of formaldehyde)
- Br.C=N/N=C\O: barrier 52.4 ± 0.4 kcal/mol, ΔE -0.1 ± 0.5 kcal/mol  (loss of hydrogen bromide)
- C=N/[NH+]=C/O.[Br-]: barrier 54.5 ± 0.4 kcal/mol, ΔE -13.7 ± 0.4 kcal/mol  (loss of bromide)
- O/C=N/NCBr: barrier 63.3 ± 0.4 kcal/mol, ΔE -10.7 ± 0.4 kcal/mol  ([1,3] hydrogen shift)
- OCN/N=C/Br: barrier 64.3 ± 0.4 kcal/mol, ΔE -1.8 ± 0.4 kcal/mol  ([1,3] hydrogen shift)
- OCN/N=C\Br: barrier 70.5 ± 0.4 kcal/mol, ΔE -7.8 ± 0.4 kcal/mol  ([1,3] hydrogen shift)

# CN1N=CC2=C1C2
- C/N=C1/CC12C=N2: barrier 51.2 ± 2.1 kcal/mol, ΔE 8.0 ± 0.5 kcal/mol  ([1,3] shift of a group)
- C=C1C=NN=C1C: barrier 61.4 ± 0.5 kcal/mol, ΔE -56.4 ± 0.5 kcal/mol
- CN1[NH+]=[C-]C2=C1C2: barrier 82.7 ± 0.5 kcal/mol, ΔE 48.0 ± 0.5 kcal/mol  ([1,2] hydrogen shift)
- C=N/N=C\C1=CC1: barrier 86.4 ± 2.1 kcal/mol, ΔE 2.2 ± 0.5 kcal/mol

# N[C@@]1(Br)CNCC[C@@H]1S
- [Br-].[NH2+]=C1CNCCC1S: barrier 16.7 ± 0.6 kcal/mol, ΔE 10.2 ± 0.7 kcal/mol  (dissociation)
- N[C@@H]1CNCC[C@]1(S)Br: barrier 50.2 ± 0.6 kcal/mol, ΔE 5.4 ± 0.7 kcal/mol
- C=C[C@H](S)[C@](N)(Br)CN: barrier 75.2 ± 0.6 kcal/mol, ΔE 13.7 ± 0.6 kcal/mol
- [Br-].[NH3+]C1=CNCCC1S: barrier 75.6 ± 0.6 kcal/mol, ΔE 7.8 ± 0.7 kcal/mol  (loss of bromide)

# OC1=N[C@@](O)(Cl)NO[C@@H]1O
- NOC(O)/C(O)=N\C(=O)Cl: barrier 39.7 ± 0.7 kcal/mol, ΔE 1.4 ± 0.7 kcal/mol
- O=C1N[C@@](O)(Cl)NO[C@@H]1O: barrier 41.5 ± 0.7 kcal/mol, ΔE -6.7 ± 0.7 kcal/mol  ([1,3] hydrogen shift)
- N=C(O)C(O)ONC(=O)Cl: barrier 43.9 ± 0.7 kcal/mol, ΔE -4.8 ± 0.7 kcal/mol
- O=C/C(O)=N\C(O)(Cl)NO: barrier 51.8 ± 0.7 kcal/mol, ΔE 14.8 ± 0.7 kcal/mol
- O.OC1=NC(Cl)=NOC1O: barrier 67.3 ± 0.7 kcal/mol, ΔE 11.1 ± 0.7 kcal/mol  (loss of water)
- O[C@]1(Cl)NO[C@@H]2O[C@]2(O)N1: barrier 70.8 ± 0.7 kcal/mol, ΔE 26.5 ± 0.7 kcal/mol

# CC=C=C(Br)C(C)N
- Br.C=CC#CC(C)N: barrier 46.3 ± 0.6 kcal/mol, ΔE 20.3 ± 0.6 kcal/mol  (loss of hydrogen bromide)
- Br.CC=C=C=C(C)N: barrier 56.1 ± 2.1 kcal/mol, ΔE 21.3 ± 0.6 kcal/mol  (loss of hydrogen bromide)
- CC=N.CCC#CBr: barrier 56.6 ± 0.6 kcal/mol, ΔE 28.2 ± 0.6 kcal/mol
- C[C@@H]1C(Br)=C1[C@@H](C)N: barrier 58.4 ± 2.1 kcal/mol, ΔE 20.1 ± 0.6 kcal/mol
- C=CN.CCC#CBr: barrier 65.7 ± 0.6 kcal/mol, ΔE 31.2 ± 0.6 kcal/mol
- CC1=C[C@@H](Br)[C@@H](C)N1: barrier 75.7 ± 0.6 kcal/mol, ΔE -31.7 ± 0.6 kcal/mol
- CC=C=CBr.CC=N: barrier 76.4 ± 0.6 kcal/mol, ΔE 22.6 ± 0.6 kcal/mol

# CON(N)CSC
- CO.CSCN=N: barrier 39.5 ± 0.5 kcal/mol, ΔE -12.3 ± 0.5 kcal/mol  (loss of methanol)
- CO.CS/C=N\N: barrier 41.2 ± 0.5 kcal/mol, ΔE -20.8 ± 0.5 kcal/mol  (loss of methanol)
- CO.CS/C=N/N: barrier 47.6 ± 0.5 kcal/mol, ΔE -19.2 ± 0.5 kcal/mol  (loss of methanol)